Calculated reactions (gas phase, no zero-point energy; ±0.7 kcal/mol)

Reactant: C/C(=C/Cl)C(C)ON=C=O
Product: C/C=C(\C)C(Cl)C(=O)N=O
Barrier: 37.8 kcal/mol

Reactant: C/C(=C/Cl)C(C)ON=C=O
Product: CC(=O)/C(C)=C\Cl.N#CO
Barrier: 41.3 kcal/mol

Reactant: C/C(=C/Cl)C(C)ON=C=O
Product: C=C/C(C)=C\Cl.O=CN=O
Barrier: 64.1 kcal/mol

Reactant: C/C(=C/Cl)C(C)ON=C=O
Product: C=C/C(C)=C\Cl.O=C=NO
Barrier: 66.9 kcal/mol